Computed reactions, easiest found (electronic energies, gas phase; relative to the pair in contact; products in contact; from a machine-learned potential, ±0.6 kcal/mol)

product, barrier, reaction energy (kcal/mol)

From C=[NH2+].NCCO[N+](=O)[O-]
C=N.[NH3+]CCO[N+](=O)[O-]	2	0  (hydrogen transfer between molecules)
C=O.C=[NH2+].NCON=O	54	-8  (loss of formaldehyde)

From CC(=O)[O-].CO[N+](=O)[O-]
COC(C)=O.O=[N+]([O-])[O-]	14	-13  (substitution at carbon)
CC(=O)[O-].O=[N+]([O-])CO	26	-44
C=O.CC(=O)[O-].O=NO	35	-37  (loss of formaldehyde)

From COc1ccc(CO[N+](=O)[O-])cc1.[NH2-]
COc1ccc(CO)cc1.N=[N+]([O-])[O-]	4	-67
COc1ccc(CN)cc1.O=[N+]([O-])[O-]	12	-66  (substitution at carbon)